Computed reactions, easiest found (gas phase, no zero-point energy; reactants and products apart; closed-shell steps only)

product, barrier, reaction energy (kcal/mol)

# N/C=C(/N)C(O)=S
N/C=C(/N)C(=O)S	28 ± 1	-1 ± 1  ([1,3] hydrogen shift)
N=CC(N)=C=S.O	44 ± 1	37 ± 1  (loss of water)
N=CC(N)C(O)=S	64 ± 1	12 ± 1  ([1,3] hydrogen shift)
NC1(C(O)=S)CN1	72 ± 2	23 ± 1

# O/C=C1\COCC=N1
C=C(C=O)/N=C\CO	53 ± 1	2 ± 1
OCC1=NC=COC1	62 ± 1	-4 ± 1  ([1,5] hydrogen shift)
O/C=C1\COC2CN12	62 ± 1	21 ± 1
O=CC1COCC=N1	65 ± 1	-4 ± 1  ([1,3] hydrogen shift)
C=C(CO)/N=C\C=O	69 ± 1	7 ± 1

# C/C=C1\CN=CC1=N
C/C=C1\C=[NH+][CH-]C1=N	64 ± 1	21 ± 2  ([1,2] hydrogen shift)
C=CC1=C(N)C=NC1	75 ± 1	-2 ± 1  ([1,5] hydrogen shift)
C/C=C1\C=NC=C1N	95 ± 1	1 ± 1  ([1,5] hydrogen shift)
C/C=C\C/N=C\C#N	99 ± 1	12 ± 1
C/C=C1\CNC2N=C12	104 ± 1	56 ± 1

# C#CC(=O)OC(C)O
C#CC(=O)O.CC=O	21 ± 1	14 ± 1  (loss of acetaldehyde)
C#CC(=O)O.C=CO	46 ± 1	23 ± 1
C=C=C=O.CC(=O)O	52 ± 1	10 ± 1  (loss of acetic acid)
C=C1OC(C)OC1=O	64 ± 1	-27 ± 1

# C1=CCC=CC1.OC/C=C\Br
OC[C@@H](CBr)[C@@H]1C=CC=CC1	33 ± 1	-27 ± 1  (addition)
O/C=C/[C@@H](Br)[C@@H]1CC=CCC1	38 ± 1	-29 ± 1  (addition)

# CS/C(S)=C\Cl.OCC1C=C1S
CSC(=S)[C@@H](Cl)[C@H]1[C@H](S)[C@@H]1CO	10 ± 1	-60 ± 1  (addition)
CS[C@@](S)(CCl)[C@@H]1C(=S)[C@H]1CO	26 ± 1	-41 ± 1  (addition)
CS[C@@H](S)[C@@H](Cl)[C@H]1C(=S)[C@@H]1CO	26 ± 1	-40 ± 1  (addition)